Computed reactions, easiest found (electronic energies, gas phase; reactants and products apart; closed-shell steps only; machine-learned potential, ±0.03 eV)

**CSC1=CCCOC1C**
1. C=C/C=C(/SC)C(C)O; Ea = 3.12 eV; ΔE +0.37 eV
2. C.CSC1=COCC=C1; Ea = 3.51 eV; ΔE +0.78 eV  (loss of methane)
**C=C(CC)S/C(F)=N/CC**
1. C#CCC.CCNC(F)=S; Ea = 2.22 eV; ΔE +1.00 eV
2. C=C=CC.CCNC(F)=S; Ea = 2.27 eV; ΔE +0.97 eV
3. C/C=N\[C@]1(F)S[C@@]1(C)CC; Ea = 2.60 eV; ΔE -0.03 eV
4. C=C.C=C(CC)SC(=N)F; Ea = 3.52 eV; ΔE +0.91 eV  (loss of ethylene)
5. C=C=CC.CC/N=C(\F)S; Ea = 3.65 eV; ΔE +1.54 eV
**CC1COB1C[SiH3]**
1. C=CC.O=BC[SiH3]; Ea = 1.55 eV; ΔE -0.05 eV  (retro-[2+2] cycloaddition)
2. CC1BC[SiH2]OC1; Ea = 2.15 eV; ΔE -0.33 eV
3. C=CCOBC[SiH3]; Ea = 2.22 eV; ΔE +0.37 eV
4. CC(BC[SiH3])C=O; Ea = 2.87 eV; ΔE +1.25 eV
5. CCCO/B=C\[SiH3]; Ea = 3.05 eV; ΔE +0.92 eV
6. C/C=B\C[SiH3].C=O; Ea = 3.20 eV; ΔE +3.23 eV  (retro-[2+2] cycloaddition)
**COCC(=O)/C(N)=C(\C)N**
1. C=C(N)/C(N)=C(\O)COC; Ea = 1.25 eV; ΔE +0.51 eV  ([1,5] hydrogen shift)
2. C=C(O)/C(N)=C(\C)N.C=O; Ea = 2.63 eV; ΔE +0.90 eV  (loss of formaldehyde)
3. C=C(N)C(N)=C=O.COC; Ea = 3.74 eV; ΔE +1.63 eV
**COC(O)CBr.O/C=C(/O)NS**
1. CO[C@H](CBr)O[C@](O)(CO)NS; Ea = 0.95 eV; ΔE -0.98 eV  (addition)
**C/C=N\OC#CCC**
1. C/C=[N+](\[O-])C#CCC; Ea = 2.72 eV; ΔE +0.17 eV  ([1,2] shift of a group)